Computed reactions, easiest found (gas phase, electronic energies; products apart; closed-shell steps only)

product, reaction energy, barrier (kJ/mol)

Reactions of OCCC(O)c1cccs1
O[C@H]1CCO[C@]12CC=CS2	+35 ± 3	266 ± 3
O[C@H]1CCO[C@@]12CC=CS2	+37 ± 3	283 ± 3
C=CC(O)c1cccs1.O	+65 ± 3	308 ± 3  (loss of water)
O[C@H]1CCO[C@H]2C=CS[C@H]12	+48 ± 3	321 ± 3
O=CCCO.c1ccsc1	+63 ± 3	350 ± 3
OC[C@H]1[C@@H](O)[C@@]12C=CCS2	+131 ± 3	366 ± 3
CCO.O=Cc1cccs1	+51 ± 3	383 ± 3  (loss of ethanol)
C=O.CC(O)c1cccs1	+86 ± 3	405 ± 3  (loss of formaldehyde)

* * *

Reactions of COc1ccc(C(O)CC2CC2)cc1
C=CCCC(O)c1ccc(OC)cc1	-21 ± 2	298 ± 9